Calculated reactions, lowest barriers found (gas phase, no zero-point energy; reactants and products apart; closed-shell steps only; from a machine-learned potential)

Reactions of CN1CN(O)P1C
  C/P=N/O.C=NC   Ea = 161 ± 2 kJ/mol, ΔE 99 ± 2 kJ/mol
  C/N=P/C.C=NO   Ea = 195 ± 2 kJ/mol, ΔE 69 ± 2 kJ/mol

* * *

Reactions of C#CC(N)F.C=C1NN=C1Cl
  NC(F)/C=C/CC1=NN=C1Cl   Ea = 147 ± 3 kJ/mol, ΔE -109 ± 3 kJ/mol

* * *

Reactions of BrC12CCCC1=NCC2
  Br.C1=NC2=C(C1)CCC2   Ea = 174 ± 3 kJ/mol, ΔE 94 ± 3 kJ/mol
  Br.C1=C2CCCC2=NC1   Ea = 190 ± 3 kJ/mol, ΔE 77 ± 3 kJ/mol
  BrC1CCC=C=NCC1   Ea = 427 ± 3 kJ/mol, ΔE 131 ± 3 kJ/mol

* * *

Reactions of NC12CON1CO2
  C=NOCC(N)=O   Ea = 65 ± 2 kJ/mol, ΔE -182 ± 2 kJ/mol
  C=O.NC1=NOC1   Ea = 156 ± 2 kJ/mol, ΔE 21 ± 2 kJ/mol

* * *

Reactions of C/C=C\[C@](C)(F)C(=O)[C@H](O)S
  C/C=C\C(C)(F)C(=O)C=S.O   Ea = 155 ± 3 kJ/mol, ΔE 77 ± 3 kJ/mol
  C=C[C@H]1[C@](O)([C@H](O)S)[C@@]1(C)F   Ea = 195 ± 3 kJ/mol, ΔE 91 ± 3 kJ/mol
  C/C=C\C(C)(F)C(=O)C=O.S   Ea = 234 ± 3 kJ/mol, ΔE 75 ± 3 kJ/mol
  CC[C@H]1O[C@H](S)C(=O)[C@@]1(C)F   Ea = 249 ± 3 kJ/mol, ΔE -40 ± 3 kJ/mol
  C[C@@H]1C[C@](C)(F)C(=O)[C@@H](S)O1   Ea = 273 ± 3 kJ/mol, ΔE -44 ± 3 kJ/mol
  C/C=C\C(C)(F)/C(O)=C(\O)S   Ea = 296 ± 3 kJ/mol, ΔE 38 ± 3 kJ/mol

* * *

Reactions of NC/C(N=S)=C1/CO1
  NCC1=NSC12CO2   Ea = 50 ± 9 kJ/mol, ΔE -73 ± 9 kJ/mol
  NCC1=C([O-])C[N+]1=S   Ea = 66 ± 9 kJ/mol, ΔE -160 ± 9 kJ/mol
  C=N.SN=C=C1CO1   Ea = 192 ± 9 kJ/mol, ΔE 141 ± 9 kJ/mol

* * *

Reactions of C[C@H]1CO[C@](C)(S)S[C@@H]1C#N
  CC(=S)OC[C@H](C)[C@H](S)C#N   Ea = 162 ± 3 kJ/mol, ΔE 6 ± 3 kJ/mol
  CC(=S)S[C@H](C#N)[C@@H](C)CO   Ea = 168 ± 3 kJ/mol, ΔE 1 ± 3 kJ/mol
  C.C[C@H]1COC(=S)S[C@@H]1C#N   Ea = 336 ± 3 kJ/mol, ΔE 35 ± 3 kJ/mol

* * *

Reactions of CC#C/C(ON)=C(/C)F
  CC=C=C=C(C)F.N=O   Ea = 238 ± 3 kJ/mol, ΔE 143 ± 3 kJ/mol